Calculated reactions, lowest barriers found (gas phase, electronic energies; products apart; ±0.6 kcal/mol)

CC(C)(F)OC(=O)S
  CC(C)(F)OC(O)=S   barrier 35 kcal/mol, ΔE = 10 kcal/mol  ([1,3] hydrogen shift)
  CC(C)(O)F.O=C=S   barrier 38 kcal/mol, ΔE = -6 kcal/mol
  C=C(C)F.O=C(O)S   barrier 47 kcal/mol, ΔE = 21 kcal/mol
  CC(C)=O.O=C(F)S   barrier 56 kcal/mol, ΔE = 14 kcal/mol  (loss of acetone)